Easiest reactions found, calculated (gas phase, no zero-point energy; reactants and products apart)

Reactions of C=C(BC)NO.NC(O)F
→ C=C(NO)B(C)OC(N)F.[H][H]: barrier 70 ± 3 kJ/mol, ΔE -116 ± 3 kJ/mol

Reactions of C=C(C(F)(F)S)C(C)(S)CC
→ C=C(C(F)=S)C(C)(S)CC.F: barrier 200 ± 3 kJ/mol, ΔE +30 ± 3 kJ/mol  (loss of hydrogen fluoride)
→ CC[C@@](C)(S)[C@]1(C)SC1(F)F: barrier 212 ± 3 kJ/mol, ΔE -4 ± 3 kJ/mol
→ CC[C@@](C)(S)[C@@]1(C)SC1(F)F: barrier 222 ± 3 kJ/mol, ΔE -16 ± 3 kJ/mol
→ C/C(S)=C(/C)C(F)(F)S.C=C: barrier 238 ± 3 kJ/mol, ΔE +84 ± 3 kJ/mol  (loss of ethylene)
→ CC[C@@]1(C)S[C@@]1(C)C(F)(F)S: barrier 243 ± 9 kJ/mol, ΔE -26 ± 3 kJ/mol
→ C/C(S)=C(\C)C(F)(F)S.C=C: barrier 253 ± 3 kJ/mol, ΔE +91 ± 3 kJ/mol  (loss of ethylene)
→ C=CC(F)(F)S.CCC(C)=S: barrier 334 ± 3 kJ/mol, ΔE +68 ± 3 kJ/mol